Computed reactant, transition state and product (gas phase, no zero-point energy; ±0.6 kcal/mol)

C=C1NOC(C)(C)C1=O → CC1=NOC(C)(C)C1=O ([1,3] hydrogen shift)

Start (Å)
C 2.48 1.51 0.53
C 1.48 0.77 0.06
N 1.33 0.19 -1.21
O 0.41 -0.93 -1.02
C -0.59 -0.44 -0.11
C -1.18 -1.62 0.62
C -1.63 0.38 -0.86
C 0.22 0.47 0.80
O -0.10 0.87 1.90
H 2.38 1.94 1.52
H 3.38 1.71 -0.03
H 2.17 -0.25 -1.55
H -1.89 -1.26 1.36
H -0.40 -2.19 1.12
H -1.69 -2.27 -0.08
H -2.19 -0.27 -1.53
H -2.31 0.85 -0.15
H -1.15 1.16 -1.45

Saddle point (Å), 60.3 kcal/mol above the start
C 2.70 1.19 0.40
C 1.33 0.90 0.13
N 1.32 0.37 -1.09
O 0.28 -0.60 -1.25
C -0.67 -0.33 -0.19
C -0.99 -1.62 0.53
C -1.89 0.33 -0.80
C 0.02 0.68 0.75
O -0.45 1.12 1.77
H 3.01 2.09 0.91
H 3.30 0.30 0.59
H 2.57 0.55 -1.09
H -1.68 -1.42 1.35
H -0.09 -2.07 0.93
H -1.46 -2.32 -0.17
H -2.39 -0.36 -1.48
H -2.58 0.62 -0.01
H -1.61 1.22 -1.36

Product (Å), -20.1 kcal/mol from the start
C 2.64 1.31 0.33
C 1.44 0.56 -0.12
N 1.37 -0.05 -1.25
O 0.13 -0.66 -1.41
C -0.70 -0.42 -0.26
C -1.06 -1.74 0.38
C -1.92 0.38 -0.70
C 0.18 0.41 0.64
O -0.09 0.85 1.73
H 2.37 2.34 0.56
H 3.04 0.86 1.24
H 3.40 1.29 -0.44
H -1.63 -1.56 1.29
H -0.15 -2.29 0.64
H -1.65 -2.34 -0.30
H -2.51 -0.21 -1.40
H -2.52 0.62 0.17
H -1.61 1.30 -1.19

Changing bonds at start, saddle and product (Å; atoms numbered as listed): N3-H12 1.01, 1.27, 2.56; C1-H12 2.75, 1.63, 1.09